Calculated barriers (electronic energies, gas phase; machine-learned potential)

From CC1=C=N[C]C=N1

| product | barrier (kcal/mol) |
|---|---|
| C#N.[C-]#[N+]C#CC | 26.7 ± 0.5 |
| CC1=C=NC#CN1 | 78.9 ± 0.6 |
| C=C1C#[N+]C=C[N-]1 | 90.3 ± 2.1 |